Computed reactions and their energies (gas phase, no zero-point energy; products apart; closed-shell steps only; from a machine-learned potential, ±0.5 kcal/mol)

product, reaction energy (kcal/mol)

Reactions of C/C(O)=C(/C)CN
C=C(C)C(C)=O.N	0.5  (loss of ammonia)
CC(=O)C(C)CN	-11.4  ([1,3] hydrogen shift)
C=C=C(C)CN.O	28.9  (loss of water)
C[C@@H](O)[C@@]1(C)CN1	9.9
C.CC(=C=O)CN	16.0  (loss of methane)